Lowest calculated barriers found (gas phase, electronic energies; relative to separate molecules; ±0.6 kcal/mol)

product, barrier, reaction energy (kcal/mol)

Start: C[C@@H]1NC[C@H]1S.NC1C=C(O)C1
C[C@@H]1NC[C@H]1S[C@]1(O)C[C@H](N)C1	36.3	-24.1  (addition)

* * *

Start: C=NBC.S=C1CNN1S
CBNCSC1=CNN1S	28.3	-17.4  (addition)

* * *

Start: S[C@@H]1O[C@H]2CO[C@@H]1OC2
O[C@H]1CO[C@@H](C=S)OC1	40.1	6.6
OCC1COC=C(S)O1	75.3	8.7
O[C@@H](S)[C@@H]1OC=CCO1	79.8	3.1
O[C@@H](S)[C@H]1OC=CCO1	80.1	2.8

* * *

Start: C=CC(BC)(SC)SC
CSC12CC[B-]1(C)[S+]2C	36.2	-12.1